Lowest calculated barriers found (gas phase, electronic energies; relative to separate molecules; from a machine-learned potential, ±0.9 kcal/mol)

C=C/C=C/c1ccc(C)cc1.NO
  C/C=C\C(NO)c1ccc(C)cc1   ΔE -12 kcal/mol; barrier 38 kcal/mol  (addition)
  C=CCC(NO)c1ccc(C)cc1   ΔE -15 kcal/mol; barrier 52 kcal/mol  (addition)